Lowest calculated barriers found (electronic energies, gas phase; reactants and products apart; closed-shell steps only; machine-learned potential)

N/C(OC(N)O)=C1\CCCS1
* N/C(O)=C1\CCCS1.N=CO, barrier 26.9 ± 0.8 kcal/mol, energy change +8.2 ± 0.8 kcal/mol
* N=CO.NC(=O)C1CCCS1, barrier 27.7 ± 0.8 kcal/mol, energy change -14.8 ± 0.8 kcal/mol
* N.N/C(OC=O)=C1\CCCS1, barrier 38.7 ± 0.8 kcal/mol, energy change +1.6 ± 0.8 kcal/mol
* C=CCC(=S)[C@@H](N)O[C@@H](N)O, barrier 83.1 ± 0.8 kcal/mol, energy change +19.9 ± 0.8 kcal/mol

---

C[C@@H]1C[C@@](F)(Cl)[C@H](F)O1
* C[C@@H]1CC(F)(F)[C@@H](Cl)O1, barrier 56.3 ± 0.7 kcal/mol, energy change -1.6 ± 0.6 kcal/mol
* C[C@@H]1C=C(F)[C@H](F)O1.Cl, barrier 62.1 ± 0.6 kcal/mol, energy change +21.4 ± 0.6 kcal/mol
* C=CC[C@@](F)(Cl)[C@@H](O)F, barrier 65.6 ± 0.6 kcal/mol, energy change +11.6 ± 0.6 kcal/mol
* C[C@@H]1C=C(Cl)[C@H](F)O1.F, barrier 71.9 ± 0.6 kcal/mol, energy change +14.6 ± 0.6 kcal/mol
* CC1CC(F)=C(F)O1.Cl, barrier 75.0 ± 0.6 kcal/mol, energy change +31.2 ± 0.6 kcal/mol
* C[C@@H](F)C[C@@](F)(Cl)C=O, barrier 75.9 ± 0.6 kcal/mol, energy change +9.3 ± 0.6 kcal/mol
* C[C@H]1O[C@@H](F)[C@H](F)[C@@H]1Cl, barrier 83.2 ± 0.7 kcal/mol, energy change +2.5 ± 0.6 kcal/mol
* CCCC(F)(Cl)C(=O)F, barrier 86.2 ± 2.1 kcal/mol, energy change -4.3 ± 0.6 kcal/mol

---

C/C=C/C(CC)=C1\CO1
* CCC1=CC(C)CC1=O, barrier 26.0 ± 0.4 kcal/mol, energy change -54.8 ± 0.4 kcal/mol
* CCC1=C[C@@H](C)[C@@]12CO2, barrier 36.9 ± 0.4 kcal/mol, energy change +1.0 ± 0.4 kcal/mol
* C=C/C=C(/CC)C1CO1, barrier 69.9 ± 0.4 kcal/mol, energy change -4.5 ± 0.4 kcal/mol

---

C=C1C(Cl)(Cl)N2C[C@@H](Br)[C@]12C
* C[C@@]12C(CCl)=C(Cl)N1C[C@H]2Br, barrier 42.4 ± 0.8 kcal/mol, energy change -3.7 ± 0.8 kcal/mol
* Br.C=C1C(Cl)(Cl)N2C=CC12C, barrier 60.2 ± 0.8 kcal/mol, energy change +23.5 ± 0.8 kcal/mol

---

CC(=N)O[C@@]1(C)C[C@H]1O
* CC(N)=O.CC1=CC1O, barrier 51.7 ± 0.7 kcal/mol, energy change +23.6 ± 0.6 kcal/mol
* C=C(C)C=O.CC(=N)O, barrier 59.3 ± 0.6 kcal/mol, energy change -6.4 ± 0.6 kcal/mol
* C=C=N.C[C@]1(O)C[C@H]1O, barrier 77.7 ± 0.6 kcal/mol, energy change +38.9 ± 0.6 kcal/mol
* CC(=N)OC1(C)C=C1.O, barrier 79.5 ± 0.7 kcal/mol, energy change +34.4 ± 0.6 kcal/mol
* CC(=N)O[C@@H]1C[C@]1(C)O, barrier 80.9 ± 0.6 kcal/mol, energy change -0.2 ± 0.6 kcal/mol

---

O=C1C=C(S)CCC1
* O=C1CCCC(=S)C1, barrier 56.5 ± 0.6 kcal/mol, energy change +3.1 ± 0.6 kcal/mol
* OC1=CCCC(S)=C1, barrier 69.5 ± 0.6 kcal/mol, energy change +13.6 ± 0.6 kcal/mol
* C=C.C=C(S)C=C=O, barrier 76.7 ± 0.6 kcal/mol, energy change +55.4 ± 0.6 kcal/mol
* C=CCC(S)C=C=O, barrier 87.5 ± 2.1 kcal/mol, energy change +34.3 ± 0.6 kcal/mol
* OC1=CC(S)=CCC1, barrier 88.5 ± 0.6 kcal/mol, energy change +13.3 ± 0.6 kcal/mol
* C=CC/C(S)=C\C=O, barrier 92.5 ± 0.6 kcal/mol, energy change +29.8 ± 0.6 kcal/mol
* C=C/C(S)=C\C(=C)O, barrier 94.2 ± 0.6 kcal/mol, energy change +33.5 ± 0.6 kcal/mol

---

C=NC(=C/Cl)/N=C/C
* C/C=N/C1=NCC1Cl, barrier 33.0 ± 0.6 kcal/mol, energy change -0.5 ± 0.6 kcal/mol
* C=NC1=N[C@@H](C)[C@H]1Cl, barrier 42.4 ± 0.6 kcal/mol, energy change +2.5 ± 0.6 kcal/mol
* CC#N.CN=C=CCl, barrier 50.4 ± 0.6 kcal/mol, energy change +13.2 ± 0.6 kcal/mol
* C=N/C(CCl)=N\[C]C, barrier 57.9 ± 0.6 kcal/mol, energy change +26.9 ± 0.6 kcal/mol

---

C=C(C)CN(C)SC
* C=C(C)CNC.C=S, barrier 54.8 ± 0.6 kcal/mol, energy change +19.5 ± 0.6 kcal/mol
* CN1CC(C)(C)CS1, barrier 83.3 ± 2.1 kcal/mol, energy change -16.0 ± 0.6 kcal/mol
* CC1CCSN(C)C1, barrier 97.1 ± 0.6 kcal/mol, energy change -16.3 ± 0.6 kcal/mol

---

CCOC(O)(CC)SCN
* CCOC(=O)CC.[NH3+]C[S-], barrier 17.2 ± 0.7 kcal/mol, energy change +22.0 ± 0.7 kcal/mol
* CCOC(=O)CC.NCS, barrier 35.1 ± 0.7 kcal/mol, energy change -2.3 ± 0.7 kcal/mol
* C/C=C(\O)OCC.NCS, barrier 52.3 ± 0.7 kcal/mol, energy change +23.5 ± 0.7 kcal/mol
* C=C.CCC(O)(O)SCN, barrier 75.9 ± 0.7 kcal/mol, energy change +16.9 ± 0.7 kcal/mol
* CCC(=O)SCN.CCO, barrier 80.1 ± 0.7 kcal/mol, energy change +2.8 ± 0.7 kcal/mol
* CCCN.CCOC(O)=S, barrier 99.8 ± 0.7 kcal/mol, energy change +4.5 ± 0.7 kcal/mol

---

C#CC(C)(S)CF
* CC(=C=CS)CF, barrier 55.4 ± 0.5 kcal/mol, energy change -2.7 ± 0.5 kcal/mol
* C=C1SC1(C)CF, barrier 58.8 ± 0.5 kcal/mol, energy change -12.8 ± 0.5 kcal/mol
* C#CC(C)(F)CS, barrier 61.4 ± 0.5 kcal/mol, energy change -2.9 ± 0.5 kcal/mol
* CC1(S)C/C1=C\F, barrier 77.8 ± 0.5 kcal/mol, energy change +3.2 ± 0.5 kcal/mol
* C#CC(CF)CS, barrier 90.9 ± 2.1 kcal/mol, energy change +1.1 ± 0.5 kcal/mol

---

C=C=CNNC.CC1CN=C1S
* CNN/C=C(/C)N1CC(C)C1=S, barrier 27.3 ± 1.0 kcal/mol, energy change -57.6 ± 0.8 kcal/mol

---

CC(CS)CON(Cl)OO
* CC(CS)CON=O.OCl, barrier 38.9 ± 2.2 kcal/mol, energy change -40.5 ± 0.7 kcal/mol
* CC(CS)CCl.O=NOO, barrier 47.6 ± 0.7 kcal/mol, energy change -29.3 ± 0.7 kcal/mol
* CC(CS)COO.O=NCl, barrier 54.2 ± 0.9 kcal/mol, energy change -25.0 ± 0.7 kcal/mol
* C=S.CCCON(Cl)OO, barrier 85.3 ± 0.7 kcal/mol, energy change +26.7 ± 0.7 kcal/mol